Ring opening, calculated (electronic energies, gas phase; ±3 kJ/mol)

reaction energy, barrier in kJ/mol
N=CC1(Cl)C=CO1>>N=C/C(Cl)=C\C=O  -103  97
CC1=C[C@]2(CC[C@@H](C)O2)[C@@H]1N>>CC(=C/N)/C=C1/CCC(C)O1  -59  189
CC1=C(C#N)C(=O)O1>>CC(=O)C(=C=O)C#N  -48  11
C[C@H]1C(C#N)=N[C@]1(C)F>>C/C=C(C#N)/N=C(\C)F  -47  123
N#C[C@H](CC=O)C1=N[C@H]1CF>>N#CC(C#[N+][CH-]CF)CC=O  53  225
CC1(CN=O)C=CO1>>C/C(=C\C=O)CN=O  -98  122